Calculated relative energies of isomers, kJ/mol (gas phase, no zero-point energy; best shapes found; ±2 kJ/mol)

| isomer | energy |
|---|---|
| C/C(Br)=C(/N)C=S | 0 |
| C/C([C]SBr)=C/N | 31 |
| C/C(Br)=C1\SC1N | 49 |
| C/C(Br)=C(/[S-])C=[NH2+] | 59 |
| C[C@@]1(Br)C(=S)[C@@H]1N | 122 |